Calculated reactions, lowest barriers found (electronic energies, gas phase; products apart; from a machine-learned potential, ±0.5 kcal/mol)

Start: C=C(C)COCOCO

| product | reaction energy (kcal/mol) | barrier (kcal/mol) |
|---|---|---|
| C=C(C)C.O=COCO | -14 | 48 |
| C=C(C)COCO.C=O | 15 | 50 |
| C=C(C)COC.O=CO | -6 | 72 |
| CC1(C)COC1OCO | -5 | 97 |